Lowest calculated barriers found (gas phase, no zero-point energy; relative to separate molecules; products apart, ions in contact; machine-learned potential)

C1[C@@H]2C[C@H]1PO2.C=C=C1OOC1=C=O
- C=CC1=C(C(=O)[C@@]23C[C@@H](C2)PO3)OO1: ΔE -287 ± 4 kJ/mol, barrier 159 ± 4 kJ/mol

---

C/C(O)=C\ON(C)C
- C=NC.CC(O)C=O: ΔE -106 ± 2 kJ/mol, barrier 98 ± 2 kJ/mol

---

C=C(O)[SiH2]OC(Cl)NC
- C=C(O)[SiH2]O/C=N\C.Cl: ΔE 49 ± 3 kJ/mol, barrier 56 ± 3 kJ/mol
- CNC(Cl)O[SiH2]C(C)=O: ΔE -32 ± 3 kJ/mol, barrier 263 ± 3 kJ/mol
- C#C[SiH2]OC(Cl)NC.O: ΔE 81 ± 3 kJ/mol, barrier 330 ± 3 kJ/mol

---

CCOC1=C2[C@H]1[C@H]2C
- CCOC1=C[C@H]2C[C@@H]12: ΔE -114 ± 1 kJ/mol, barrier 153 ± 1 kJ/mol
- C=C.CC1[C@H]2C(=O)[C@H]12: ΔE -76 ± 2 kJ/mol, barrier 160 ± 3 kJ/mol
- C/C=C1C=C/1OCC: ΔE -67 ± 1 kJ/mol, barrier 198 ± 2 kJ/mol
- CC.CC1C2=C1C2=O: ΔE 52 ± 1 kJ/mol, barrier 238 ± 9 kJ/mol

---

NC(F)CS.NSC(F)=C=S
- N/[S+]=C(\F)C=S.NC(F)C[S-]: ΔE 59 ± 9 kJ/mol, barrier 106 ± 9 kJ/mol
- NC(F)CS[S+](N)/C(F)=C\[S-]: ΔE -12 ± 3 kJ/mol, barrier 180 ± 9 kJ/mol

---

CC1=CCC=C1C(C)O
- CC1=C(C(C)O)CC=C1: ΔE 1 ± 2 kJ/mol, barrier 129 ± 2 kJ/mol
- CC1=C(C(C)O)C=CC1: ΔE 2 ± 2 kJ/mol, barrier 134 ± 2 kJ/mol
- C=CC1=CCC=C1C.O: ΔE 53 ± 2 kJ/mol, barrier 282 ± 2 kJ/mol
- C[C@H]1O[C@@]2(C)CCC=C12: ΔE 110 ± 2 kJ/mol, barrier 366 ± 2 kJ/mol
- CC1=CCC=C1.CC=O: ΔE 66 ± 2 kJ/mol, barrier 369 ± 2 kJ/mol

---

C/N=C/[C@](O)(S)[C@H](C)Cl
- C/N=C/[C@]([OH2+])([S-])[C@H](C)Cl: ΔE 117 ± 3 kJ/mol, barrier 141 ± 3 kJ/mol
- C/N=C/C(=S)C(C)Cl.O: ΔE 55 ± 3 kJ/mol, barrier 185 ± 3 kJ/mol
- C/N=C/C(=O)C(C)Cl.S: ΔE 54 ± 3 kJ/mol, barrier 221 ± 3 kJ/mol

---

CCC([O-])(F)OO
- C=C.O.O=C([O-])F: ΔE -294 ± 2 kJ/mol, barrier 155 ± 2 kJ/mol
- C=C([O-])F.COO: ΔE 87 ± 2 kJ/mol, barrier 397 ± 2 kJ/mol

---

CC1=C(CCCl)OO1
- CC(=O)C(=O)CCCl: ΔE -363 ± 2 kJ/mol, barrier 53 ± 9 kJ/mol

---

O=C(O)/C=C\CBr
- OC(O)=C/C=C\Br: ΔE 85 ± 2 kJ/mol, barrier 185 ± 2 kJ/mol
- OC1=CC(CBr)O1: ΔE 162 ± 2 kJ/mol, barrier 254 ± 2 kJ/mol
- O=C(O)[C@H]1C[C@H]1Br: ΔE 37 ± 2 kJ/mol, barrier 255 ± 9 kJ/mol
- O=C(O)[C@H]1C[C@@H]1Br: ΔE 26 ± 2 kJ/mol, barrier 298 ± 2 kJ/mol
- C=CCBr.O=C=O: ΔE -17 ± 2 kJ/mol, barrier 300 ± 2 kJ/mol
- OC(O)=C=CCBr: ΔE 180 ± 2 kJ/mol, barrier 326 ± 2 kJ/mol
- O.O=C=C=CCBr: ΔE 215 ± 2 kJ/mol, barrier 348 ± 2 kJ/mol

---

C/C=C(\O)C(C)S
- CC[C@]1(O)S[C@H]1C: ΔE -5 ± 2 kJ/mol, barrier 190 ± 2 kJ/mol
- CC[C@]1(O)S[C@@H]1C: ΔE -4 ± 2 kJ/mol, barrier 193 ± 2 kJ/mol
- C=C/C(O)=C/C.S: ΔE 86 ± 2 kJ/mol, barrier 266 ± 2 kJ/mol
- CCC(=O)C(C)S: ΔE -41 ± 2 kJ/mol, barrier 276 ± 2 kJ/mol
- C[C@H]1[C@@H](C)[C@]1(O)S: ΔE 52 ± 2 kJ/mol, barrier 294 ± 9 kJ/mol
- C=C/C(O)=C(\C)S.[H][H]: ΔE 137 ± 2 kJ/mol, barrier 373 ± 2 kJ/mol
- C/C=C(\O)CCS: ΔE 8 ± 2 kJ/mol, barrier 376 ± 2 kJ/mol
- CC=C=O.CCS: ΔE 88 ± 2 kJ/mol, barrier 386 ± 2 kJ/mol

---

C[C@H](Cl)[C@@H]1CC1=S
- C/C=C/CC(=S)Cl: ΔE -73 ± 2 kJ/mol, barrier 170 ± 2 kJ/mol
- C/C(Cl)=C\CC=S: ΔE -60 ± 2 kJ/mol, barrier 230 ± 2 kJ/mol
- C=CC1CC1=S.Cl: ΔE 84 ± 2 kJ/mol, barrier 240 ± 2 kJ/mol
- C/C=C1\CC1=S.Cl: ΔE 102 ± 2 kJ/mol, barrier 259 ± 2 kJ/mol
- C=C(C=S)C(C)Cl: ΔE -74 ± 2 kJ/mol, barrier 260 ± 2 kJ/mol
- C=CCl.SC1=CC1: ΔE 185 ± 2 kJ/mol, barrier 285 ± 2 kJ/mol
- S=C1CC1CCCl: ΔE 4 ± 2 kJ/mol, barrier 293 ± 2 kJ/mol